Lowest calculated barriers found (gas phase, no zero-point energy; products apart; closed-shell steps only; from a machine-learned potential)

Reactions of C/C(=C\O)CCCCl
  C=CC/C(C)=C/O.Cl   activation energy 60.4 ± 0.6 kcal/mol   ΔE 18.2 ± 0.6 kcal/mol
  CC1(C=O)CCC1.Cl   activation energy 62.4 ± 0.6 kcal/mol   ΔE 13.0 ± 0.6 kcal/mol
  C=C(C)CO.C=CCl   activation energy 62.9 ± 0.6 kcal/mol   ΔE 28.9 ± 0.6 kcal/mol
  CC(C=O)CCCCl   activation energy 66.9 ± 0.6 kcal/mol   ΔE -7.4 ± 0.6 kcal/mol
  C[C@]1(CO)CC[C@H]1Cl   activation energy 73.9 ± 2.1 kcal/mol   ΔE 2.5 ± 0.6 kcal/mol
  C[C@]1(CO)C[C@@H]1CCl   activation energy 79.8 ± 2.1 kcal/mol   ΔE 7.5 ± 0.6 kcal/mol